Easiest reactions found, calculated (gas phase, no zero-point energy; relative to separate molecules; closed-shell steps only; ±0.8 kcal/mol)

From CC(C)C=N.OC1=CN=NC1
→ C[C@@H](C=N)C[C@]1(O)C=NNC1: activation energy 59.0 kcal/mol; ΔE -24.7 kcal/mol  (addition)